Calculated reactions (gas phase, electronic energies; relative to separate molecules; closed-shell steps only)

# C=NCSC(=O)S

| product | barrier (kcal/mol) |
|---|---|
| C=NCSC(O)=S | 34 ± 1 |
| C=NCS.O=C=S | 36 ± 1 |
| C=NCOC(=S)S | 37 ± 1 |

# CC(O)=C=C(N)/C=C(\O)CF

| product | barrier (kcal/mol) |
|---|---|
| C/C(O)=C/C(N)=C\C(=O)CF | 5 ± 1 |
| C/C(O)=C\C(N)=C/C(=O)CF | 10 ± 1 |
| CC(O)=C=C=CC(=O)CF.N | 38 ± 1 |

# BrC1N=NS1.CS/C(F)=N\O

| product | barrier (kcal/mol) |
|---|---|
| CS[C@](F)(N=O)N1NS[C@H]1Br | 44 ± 1 |

# CC(O)N(C=N)N(C)C

| product | barrier (kcal/mol) |
|---|---|
| CC=O.CN(C)/N=C/N | 21 ± 1 |
| C=NC.CC(O)/N=C\N | 53 ± 1 |

# C#CC(C)(C)C(C)N

| product | barrier (kcal/mol) |
|---|---|
| C=C=C(C)C.CC=N | 49 ± 1 |
| C=C1NC(C)C1(C)C | 72 ± 1 |
| C.C#CC(C)(C)C=N | 88 ± 2 |
| C#CC(C)C.CC=N | 97 ± 1 |

# CSC1C=C=NSC1=O

| product | barrier (kcal/mol) |
|---|---|
| CS[C@H]1C(=O)S[C@@H]1C#N | 14 ± 2 |
| C=S.O=c1cccns1 | 41 ± 1 |
| C=S.OC1=CC=C=NS1 | 48 ± 1 |

# O=C(S)Cc1ccco1

| product | barrier (kcal/mol) |
|---|---|
| OC(=S)Cc1ccco1 | 32 ± 1 |
| C=C1CC=CO1.O=C=S | 39 ± 1 |
| O=C1CC2(C=CCO2)S1 | 41 ± 1 |
| O/C(S)=C/c1ccco1 | 67 ± 1 |
| Cc1ccco1.O=C=S | 71 ± 1 |

# C=C1NCOCC1(C)COC

| product | barrier (kcal/mol) |
|---|---|
| COCC1(C)COCN=C1C | 64 ± 1 |
| C=NC(=C)C(C)(CO)COC | 66 ± 1 |
| C=CNCOCC(=C)COC | 98 ± 2 |
| C=C(COC)C(=C)NCOC | 123 ± 1 |